Isomers, calculated energies in kcal/mol (gas phase, no zero-point energy; best shapes found)

CC(=N)[C@]12C[C@H](CC=N1)CN2 < CC(=N)C1=NC=CC(CN)C1 < CC(=N)C1=CC(CN)CC=N1 < CC(=N)C1CC(CN)=CC=N1 < CC(=N)C1=N[C@H]2C[C@@H](C1)[C@H]2N < CC(=N)C1=NC[C@H]2NC[C@H]2C1
0, 6 ± 1, 7 ± 1, 9 ± 1, 11 ± 1, 18 ± 1

---

CCC(=O)C(=O)C#CNNC < CCC(=O)C(O)=C=C=NNC < C/C=C(\[O-])C(=O)C=C=[NH+]NC
0, 1 ± 1, 41 ± 2